Easiest reactions found, calculated (gas phase, no zero-point energy; products apart; machine-learned potential, ±0.8 kcal/mol)

Reactions of O=CC(/C=C/CF)CC(=O)O
- OC1=C[C@@H](/C=C/CF)[C@H](O)O1: reaction energy +20.0 kcal/mol; barrier 52.2 kcal/mol
- O=C[C@@H]1CC(=O)O[C@@H](CF)C1: reaction energy -5.3 kcal/mol; barrier 63.0 kcal/mol
- O=C[C@@H]1CC(=O)O[C@H](CF)C1: reaction energy -4.8 kcal/mol; barrier 63.6 kcal/mol
- O=C(O)CC(/C=C/CF)=C\O: reaction energy +0.4 kcal/mol; barrier 70.3 kcal/mol  ([1,3] hydrogen shift)
- CC(C=O)/C=C/CF.O=C=O: reaction energy -5.0 kcal/mol; barrier 73.6 kcal/mol  (loss of carbon dioxide)
- C=C=CC(C=O)CC(=O)O.F: reaction energy +22.0 kcal/mol; barrier 76.4 kcal/mol  (loss of hydrogen fluoride)
- O=C[C@@H]1C=C(O)O[C@@H]1CCF: reaction energy +16.0 kcal/mol; barrier 79.7 kcal/mol